Calculated reactions, lowest barriers found (gas phase, no zero-point energy; reactants and products apart; from a machine-learned potential)

reaction, reaction energy, barrier (kcal/mol)
C=NN1CC1C.O=C=C1BC1Cl -> C=N/[N+](=C\C)C[BH-]1C(=C=O)C1Cl | -30 ± 1 | 25 ± 1
N[C@@H]1C[C@H](C#CC=C=O)S1 -> N=CCC(S)C#CC=C=O | 3 ± 1 | 35 ± 1
N[C@@H]1C[C@H](C#CC=C=O)S1 -> NC1CC=C=C=CC(=O)S1 | -2 ± 1 | 44 ± 1
N[C@@H]1C[C@H](C#CC=C=O)S1 -> N/C=C/C(S)C#CC=C=O | 5 ± 1 | 51 ± 1
N[C@@H]1C[C@H](C#CC=C=O)S1 -> N[C@H]1S[C@H]2C(=C=CC=O)[C@@H]12 | 17 ± 1 | 82 ± 2
N[C@@H]1C[C@H](C#CC=C=O)S1 -> C=C=C=C1CC(N)S1.[C-]#[O+] | 6 ± 1 | 99 ± 1
N[C@@H]1C[C@H](C#CC=C=O)S1 -> CC(C#CC=C=O)SC=N | -1 ± 1 | 100 ± 1